Isomers, calculated energies in eV (gas phase, electronic energies; best shapes found)

C/C=C\C(=O)C(=O)CO  0.00
CC=C=C(O)C(=O)CO  0.69 ± 0.02
CC#C/C(O)=C(/O)CO  1.15 ± 0.02
CC#C/C(O)=C(\O)CO  1.28 ± 0.02
C/C=C1\C(=O)C1(O)CO  1.93 ± 0.02

CNN1CCCC(C)(O)C1=O  0.00
CCCN(NC)C(=O)C(C)=O  0.58 ± 0.03
C=CCN(NC)/C(O)=C(\C)O  2.25 ± 0.03

C=CC1(/N=N/C=N)CO1  0.00
C=CC1(N2N=CN2)CO1  0.96 ± 0.03
C(/CC1N=NN1)=C1/CO1  1.06 ± 0.03

C/N=N/C1=C(C)OCN1  0.00
C=C1OCN/C1=N/NC  0.06 ± 0.03
C=[NH+]C(/N=N/C)=C(/C)[O-]  0.17 ± 0.03
C=NNC1=C(C)OCN1  0.22 ± 0.03
CN1N=C2NCOC21C  1.16 ± 0.03

O=C(F)CC(=O)Cl  0.00
O=C1CC(F)(Cl)O1  0.67 ± 0.02
OC1=CC(F)(Cl)O1  2.06 ± 0.02

C#C[C@@]1(Cl)SC[C@@H]1C  0.00
CC1CSC=C=C1Cl  0.08 ± 0.02
C=C=C(Cl)SCC=C  0.18 ± 0.02
C#CC(S)(Cl)C(=C)C  0.30 ± 0.02

CC#CCN/N=C/C  0.00
C=CNNCC#CC  0.42 ± 0.02
CC#CC[NH2+]/N=[C-]/C  2.19 ± 0.02

C[C@@H]1OC[C@H](C=O)C(O)=C1N  0.00
C[C@@H]1OC[C@H](C=O)[C@H](O)C1=N  0.16 ± 0.03
C[C@@H]1OC[C@@H]2[C@H](O)[C@]2(O)C1=N  0.80 ± 0.03
CC(OC/C=C\O)C(N)=C=O  1.34 ± 0.03

CCC1(OC)CN=C(O)O1  0.00
CCC/N=C(/O)C(=O)OC  0.07 ± 0.03
C=NC(=O)C(O)(CC)OC  0.87 ± 0.03
C=N[C@@]1(O)O[C@]1(CC)OC  1.61 ± 0.03
C=NC(O)(O)/C(CC)=[O+]/[CH2-]  3.41 ± 0.03

C=C(C)C(=C)CC(N)=O  0.00
C=C(C)C(=C)/C=C(/N)O  0.82 ± 0.03
C=C(C)C(=C)/C=C(\N)O  0.92 ± 0.03
C=C(C)C1=CC(N)(O)C1  1.29 ± 0.03